Calculated start, saddle point and product (electronic energies, gas phase; ±0.6 kcal/mol)

C=C1N[C@@H](O)[C@]1(S)CC → CC[C@]12S[C@@]1(C)N[C@H]2O

Start (Å)
C 1.10 0.90 -1.87
C 0.81 0.61 -0.61
N 1.56 0.39 0.55
C 0.40 0.33 1.44
O 0.26 1.36 2.35
C -0.50 0.37 0.14
S -1.64 1.78 0.06
C -1.25 -0.91 -0.20
C -0.38 -2.16 -0.19
H 0.31 0.99 -2.59
H 2.12 1.05 -2.20
H 2.43 0.83 0.78
H 0.36 -0.60 2.01
H -0.23 2.08 1.91
H -0.83 2.58 -0.64
H -1.69 -0.79 -1.19
H -2.08 -1.02 0.50
H 0.01 -2.38 0.81
H -0.96 -3.02 -0.51
H 0.47 -2.05 -0.86

Saddle point (Å), 28.9 kcal/mol above the start
C 0.93 1.25 -1.74
C 0.82 0.59 -0.52
N 1.54 0.50 0.58
C 0.37 0.28 1.50
O 0.17 1.27 2.42
C -0.50 0.32 0.19
S -1.41 1.89 -0.02
C -1.29 -0.93 -0.16
C -0.45 -2.19 -0.25
H 0.32 0.87 -2.55
H 1.86 1.72 -2.01
H 2.49 0.80 0.76
H 0.45 -0.67 2.02
H -0.32 1.97 1.95
H -0.10 2.04 -1.16
H -1.80 -0.75 -1.10
H -2.08 -1.04 0.60
H 0.06 -2.42 0.69
H -1.07 -3.05 -0.50
H 0.32 -2.09 -1.02

Product (Å), -4.3 kcal/mol from the start
C 0.75 1.09 -1.91
C 0.41 1.09 -0.46
N 1.41 1.10 0.57
C 0.51 0.33 1.49
O 0.13 0.96 2.66
C -0.51 0.24 0.33
S -1.19 1.91 0.09
C -1.28 -0.97 -0.10
C -0.39 -2.21 -0.18
H -0.14 0.92 -2.51
H 1.48 0.30 -2.10
H 1.71 2.00 0.92
H 0.96 -0.62 1.76
H -0.43 1.70 2.40
H 1.19 2.04 -2.20
H -1.72 -0.76 -1.08
H -2.10 -1.14 0.59
H -0.02 -2.50 0.80
H -0.95 -3.06 -0.59
H 0.47 -2.03 -0.82

Changing bonds at start, saddle and product (Å; atoms numbered as listed): S7–H15 1.34, 1.74, 3.30; C1–H15 2.84, 1.42, 1.09; C2–S7 2.79, 2.62, 1.88


CC(=O)CC/[O+]=C(/C)O → C=C(O)CC/[O+]=C(/C)O ([1,3] hydrogen shift)

Start (Å)
C -3.21 0.41 0.71
C -1.92 0.25 0.02
O -1.44 1.21 -0.63
O -1.33 -0.89 0.15
C -0.20 -1.27 -0.69
C 1.15 -1.01 -0.06
C 1.69 0.39 -0.23
C 3.09 0.67 0.19
O 1.00 1.28 -0.73
H -3.84 1.10 0.14
H -3.02 0.86 1.69
H -3.70 -0.55 0.86
H -0.40 1.17 -0.81
H -0.35 -2.34 -0.82
H -0.30 -0.78 -1.66
H 1.14 -1.25 1.01
H 1.87 -1.69 -0.50
H 3.64 -0.24 0.42
H 3.59 1.23 -0.59
H 3.05 1.30 1.07

Saddle point (Å), 71.6 kcal/mol above the start
C -3.15 0.45 0.71
C -1.83 0.28 0.06
O -1.26 1.29 -0.43
O -1.35 -0.92 0.06
C -0.17 -1.31 -0.72
C 1.12 -1.15 0.05
C 1.79 0.18 -0.11
C 3.07 0.58 0.22
O 1.17 1.14 -0.78
H -3.74 1.14 0.12
H -2.98 0.90 1.69
H -3.65 -0.50 0.83
H -0.22 1.22 -0.65
H -0.37 -2.36 -0.92
H -0.17 -0.75 -1.66
H 0.98 -1.37 1.11
H 1.83 -1.90 -0.31
H 3.89 -0.09 0.40
H 2.45 1.45 -0.79
H 3.14 1.57 0.67

Product (Å), 14.0 kcal/mol from the start
C -2.71 0.57 1.04
C -1.58 0.29 0.13
O -1.10 1.26 -0.54
O -1.16 -0.91 0.06
C -0.17 -1.35 -0.94
C 1.25 -1.27 -0.41
C 1.72 0.13 -0.16
C 2.39 0.56 0.90
O 1.35 0.97 -1.21
H -3.40 1.25 0.54
H -2.32 1.08 1.92
H -3.20 -0.35 1.33
H -0.19 1.13 -0.96
H -0.46 -2.38 -1.11
H -0.33 -0.77 -1.84
H 1.36 -1.86 0.49
H 1.87 -1.72 -1.19
H 2.66 -0.14 1.68
H 1.85 1.79 -1.18
H 2.72 1.58 0.99

Bond lengths, start to saddle to product (Å; atoms in order): C8–H19 1.09, 1.46, 2.48; O9–H19 2.59, 1.31, 0.96